[1,4] shift of a group, calculated barrier (gas phase, no zero-point energy; closed-shell steps only; from a machine-learned potential)

barrier in kcal/mol
NC1CC=CN(CO)O1>>N[C@@H]1C[C@@H]1/C=[N+](\[O-])CO  45.5 ± 0.8
C#C/C=C(\[O-])O[N+](=C)[O-]>>C#CC([O-])C(=O)ON=C  55.1 ± 2.2
C=C(NSC)C(Cl)CC>>CC/C(=[NH+]\[S-])C(Cl)CC  60.7 ± 0.6
C=C(CO)NSC>>CC/C(CO)=[NH+]\[S-]  61.4 ± 0.5